Calculated reactions, lowest barriers found (gas phase, no zero-point energy; ±0.6 kcal/mol)

reaction, reaction energy, barrier (kcal/mol)
CN(C)[C@@]1(N)N[C@]1(C)N>>CN(C)C(=N)C(C)(N)N  -17.0  36.1
CN(C)[C@@]1(N)N[C@]1(C)N>>C=C(N)C(N)(N)N(C)C  -9.8  48.9
CN(C)[C@@]1(N)N[C@]1(C)N>>CC(=N)C(N)(N)N(C)C  -13.7  76.9